Isomers by computed energy, kJ/mol (gas phase, no zero-point energy; best shapes found)

| isomer | energy |
|---|---|
| C/C=C(S)\C(=N\O)C(C)=O | 0 |
| C=CC(=S)C(NO)C(C)=O | 33 ± 3 |
| C=C1OCCC(=S)C1NO | 54 ± 3 |
| C=CC(=S)[C@@H]1NO[C@@]1(C)O | 75 ± 3 |
| C=CC(=[SH+])C(N[O-])C(C)=O | 141 ± 9 |
| CC12CC3[C-](C1NO)[S+]3O2 | 216 ± 3 |